Calculated relative energies of isomers, kcal/mol (electronic energies, gas phase; best shapes found; ±0.6 kcal/mol)

C=CC(CC)C(N)=S < CCC1(C(N)=S)CC1 < CCC1(CC)SC1=N < CCC1(C(=N)S)CC1
0.0, 3.5, 11.0, 15.1

CCOC1CCCN1 < C=CCC(N)OCC < CCO[C@H]1C[C@H](C)N1
0.0, 10.2, 16.8

CC(N)C1=NCB(N)C1 < C=BC/C(=N\N)C(C)N < CC(N)C12C[B-]13C[N+]32N
0.0, 86.2, 121.2

C[C@H](Br)C[C@@](C)(O)Cl < C[C@H](Br)[C@](C)(Cl)CO < CC(C)C(Cl)(Br)CO
0.0, 5.1, 9.3

O=C(O)C(F)=C=S < O=C1SC(O)=C1F < O=C=C(F)C(O)=S < O=C=C(F)C(=O)S
0.0, 5.9, 6.2, 6.5

C/C=N\OC1(F)C=CNN1 < C[C@H](N=O)[C@@H]1C=C(F)NN1 < C[C@H](N=O)[C@H]1C=C(F)NN1
0.0, 21.3, 21.5

CC[C@H]1CCC[C@@H]1NN < C=C(CC)C(CC)NN < CC[C@H]1N(N)[C@@]1(C)CC < CC[C@H]1N(N)[C@]1(C)CC < CC[C@H](NN)[C@@H]1C[C@@H]1C
0.0, 14.3, 19.8, 20.2, 23.7

FC1=C(S)CPC1 < C=C(S)C(=C)PF < C/C(S)=C(/F)C=P < CC(=S)C1(F)CP1 < C=C(S)C1(F)CP1 < C=C1SC1(F)CP
0.0, 1.3, 17.0, 17.3, 24.8, 29.6

CC1=C(C)C(=N)C(C)O1 < C=C1OC(C)=C(C)C1N < CC1=C(C)[C@H]2N[C@@]2(C)O1 < C=C1O[C@H](C)[C@@]2(C)N[C@@H]12
0.0, 13.9, 21.8, 25.3

N=N/C=C(\F)CP < NN=C=C(F)CP < N[NH+]1[C-]=C(F)CP1
0.0, 14.7, 36.2